Easiest reactions found, calculated (gas phase, electronic energies; relative to separate molecules; products apart, ions in contact; closed-shell steps only; machine-learned potential)

reaction, reaction energy, barrier (kcal/mol)
CCC(O)(OC)[SiH](C)C>>CCC(OC)[Si](C)(C)O,-36.4 ± 0.6,41.8 ± 0.6
CCC(O)(OC)[SiH](C)C>>CC[C@](C)(OC)[Si@H](C)O,-26.3 ± 0.6,43.5 ± 0.6
CCC(O)(OC)[SiH](C)C>>CCC(=O)[SiH](C)C.CO,10.2 ± 0.6,44.3 ± 0.6
CCC(O)(OC)[SiH](C)C>>CCC(O)=[Si](C)C.CO,42.3 ± 0.6,69.6 ± 0.6
CCC(O)(OC)[SiH](C)C>>CCC(OC)=[Si](C)C.O,40.4 ± 0.6,73.5 ± 0.7
CCC(O)(OC)[SiH](C)C>>C[SiH2]C.[CH2-]/[O+]=C(/O)CC,75.0 ± 0.6,76.5 ± 0.6
CCC(O)(OC)[SiH](C)C>>CC.COC(=O)[SiH](C)C,-5.2 ± 0.6,79.5 ± 0.7
C=C1N(O)CCC1(C)F>>CC1(F)CCN=C1CO,-38.0 ± 0.6,48.1 ± 2.1
C=C1N(O)CCC1(C)F>>C=C1CCN(O)C1=C.F,14.6 ± 0.6,56.2 ± 0.6
C=C1N(O)CCC1(C)F>>C=C(N=O)C(C)(F)CC,18.5 ± 0.6,104.9 ± 0.7
CCCC(/C=C/[SiH3])CC#N>>CCC[C@H](CC#N)[C@@H]1C[SiH2]1,9.1 ± 0.7,65.3 ± 0.7
CCCC(/C=C/[SiH3])CC#N>>CCCC(C=C=N)/C=C/[SiH3],26.9 ± 0.7,96.8 ± 0.7
CCCC(/C=C/[SiH3])CC#N>>C[C@H]1C[C@@H](CC#N)C[C@H]1[SiH3],-13.9 ± 0.7,101.6 ± 0.7
C=C1COCN2COC(S)=C12>>CC1=C2C(=S)OCN2COC1,-18.7 ± 0.8,17.6 ± 0.8
C=C1COCN2COC(S)=C12>>C=C1COCN(CO)C1=C=S,11.0 ± 0.8,46.2 ± 0.8
C=C1COCN2COC(S)=C12>>C=C(C)C1=C(S)OCN1C=O,-18.5 ± 0.8,64.6 ± 0.8
C=C1COCN2COC(S)=C12>>C=C=C1C(=S)OCN1COC,19.0 ± 0.8,87.2 ± 0.9
BCC(C)(CF)/C(=C/O)CC>>CC[C@]1(CO)BC[C@]1(C)CF,2.6 ± 0.8,18.4 ± 0.8
BCC(C)(CF)/C(=C/O)CC>>BCC(C)(CF)C(=C)C=O.C,10.3 ± 0.8,66.4 ± 0.8
BCC(C)(CF)/C(=C/O)CC>>B=C.CC/C(CO)=C(/C)CF,42.0 ± 0.8,68.8 ± 0.8
BCC(C)(CF)/C(=C/O)CC>>B/C=C(C)/C(=C/O)CC.CF,14.7 ± 0.8,95.8 ± 0.8
C=C(B(C)N)C(N)(CF)CS>>C=S.CB(N)/C(C)=C(/N)CF,23.4 ± 0.8,41.8 ± 0.8
C=C(B(C)N)C(N)(CF)CS>>CB(N)[C@]1(C)SC[C@]1(N)CF,-4.2 ± 0.8,51.5 ± 2.1
C=C(B(C)N)C(N)(CF)CS>>C=CC(N)(CF)CSB(C)N,-11.8 ± 0.8,53.7 ± 0.8
C=C(B(C)N)C(N)(CF)CS>>CB(N)[C@H]1CSC[C@]1(N)CF,-15.9 ± 0.8,55.1 ± 0.8
C=C(B(C)N)C(N)(CF)CS>>C=CC(N)(CF)CS.CB=N,35.2 ± 0.8,79.8 ± 0.8
C=C(B(C)N)C(N)(CF)CS>>C=C(B(C)N)C(=N)CS.CF,17.6 ± 0.8,94.4 ± 0.8
CC1=CP1F.CCON=C=O>>CCO/N=c1/cc(C)p(F)o1,-62.3 ± 0.8,29.5 ± 0.8
CC1=CP1F.CCON=C=O>>C=C1C(C(=O)NOCC)P1F,-19.4 ± 0.8,48.5 ± 0.8
O=C1N[BH-](C2=CCC=[NH+]2)C1=O>>N=CC/C=C1\BNC(=O)C1=O,-33.4 ± 0.8,33.1 ± 0.8
O=C1N[BH-](C2=CCC=[NH+]2)C1=O>>O=CC(=O)NBC1=CCC=N1,-32.1 ± 0.8,34.4 ± 0.8
O=C1N[BH-](C2=CCC=[NH+]2)C1=O>>O=C=N[BH-](C=O)C1=CCC=[NH+]1,-19.6 ± 0.8,85.6 ± 0.8
N=C1CNN1S.O=C=C=C(O)P>>N=C1CNN1SC(=O)/C=C(/O)P,-42.3 ± 0.8,29.0 ± 2.2
N=C1CNN1S.O=C=C=C(O)P>>N=C1CN(C(=O)/C=C(/O)P)N1S,-43.6 ± 0.8,32.3 ± 0.8
N=C1CNN1S.O=C=C=C(O)P>>N=CC/[NH+]=N/S.[O-]C#CC(O)=P,25.2 ± 2.2,53.6 ± 2.2
CC(=N)C/C(C)=C(\C)N>>CC(=N)CC(C)C(C)=N,-3.9 ± 0.6,69.9 ± 0.6
CC(=N)C/C(C)=C(\C)N>>CC1=N[C@](C)(N)[C@@H](C)C1,-16.2 ± 0.6,72.0 ± 2.2
CC(=N)C/C(C)=C(\C)N>>C/C(N)=C/C(C)=C(\C)N,-0.4 ± 0.6,72.1 ± 0.6
CC(=N)C/C(C)=C(\C)N>>CC#N.CC(C)=C(C)N,7.1 ± 0.6,96.8 ± 0.7
CC(=N)C/C(C)=C(\C)N>>C.C/C(N)=C(/C)CC#N,5.1 ± 0.6,99.3 ± 0.7
C/C(F)=C(\[BH2-]C(C)(C)F)C#[O+]>>B/C(C(=O)C(C)(C)F)=C(\C)F,-17.6 ± 0.8,40.1 ± 0.8
C/C(F)=C(\[BH2-]C(C)(C)F)C#[O+]>>C/C(F)=C/C1=[O+][BH-]1C(C)(C)F,-11.6 ± 0.8,44.7 ± 0.8
C/C(F)=C(\[BH2-]C(C)(C)F)C#[O+]>>CC(F)BC(=C=O)C(C)(C)F,-31.1 ± 0.8,69.2 ± 0.8
COC(CCl)C(=O)C(C)C>>C=O.CC(C)/C(O)=C/CCl,16.7 ± 0.7,60.4 ± 0.7
COC(CCl)C(=O)C(C)C>>C=O.CC(C)/C(O)=C\CCl,18.4 ± 0.7,64.0 ± 0.7
COC(CCl)C(=O)C(C)C>>COC(Cl)CC(=O)C(C)C,-7.1 ± 0.7,64.1 ± 0.7
COC(CCl)C(=O)C(C)C>>CC(C)[C@]1(O)CO[C@H]1CCl,7.1 ± 0.7,75.2 ± 2.1
COC(CCl)C(=O)C(C)C>>COC(CCl)C(O)=C(C)C,6.2 ± 0.7,75.3 ± 0.7
COC(CCl)C(=O)C(C)C>>C.CC(C)C(=O)C(=O)CCl,-0.9 ± 0.7,85.5 ± 2.1
COC(CCl)C(=O)C(C)C>>COC(CCl)C(C)C.[C-]#[O+],3.2 ± 0.7,89.6 ± 2.1